Partners for COC(=O)/C=C/C(=O)O: lowest computed barriers found (gas phase, electronic energies; reactants and products apart)

| partner | products | barrier (kJ/mol) | reaction energy (kJ/mol) |
|---|---|---|---|
| ozone | COC(=O)[C@@H]1OOO[C@H]1C(=O)O | 24 ± 2 | -196 ± 2 |
| diazomethane | COC(=O)[C@@H]1N=NC[C@H]1C(=O)O | 26 ± 4 | -142 ± 4 |
| hydrogen bromide | COC(=O)C(Br)C=C(O)O | 55 ± 3 | +5 ± 3 |
| phosphaethene | COC(=O)/C=C/C(=O)OPC | 55 ± 3 | -139 ± 3 |
| 1-methoxybutadiene | COC(=O)[C@@H]1[C@@H](C(=O)O)CC=C[C@H]1OC | 61 ± 3 | -163 ± 3 |
| hydrogen chloride | COC(O)(Cl)/C=C/C(=O)O | 97 ± 3 | +35 ± 3 |
| pyrrole | COC(=O)[C@@H]1C=C(O)O[C@@H]2NC=C[C@@H]21 | 140 ± 4 | +48 ± 4 |
| water | COC(=O)C(O)C=C(O)O | 142 ± 2 | +32 ± 2 |
| dimethylamine | CN(C)C(=O)/C=C/C(=O)O.CO | 145 ± 4 | -4 ± 4 |
| silane | COC(=O)C/C=C(/O)O[SiH3] | 147 ± 3 | -109 ± 3 |
| hydrogen sulfide | COC(O)(S)/C=C/C(=O)O | 155 ± 3 | +35 ± 3 |